Loss of methanol, calculated reaction energy and barrier (gas phase, electronic energies; products apart; closed-shell steps only; from a machine-learned potential)

reaction energy, barrier in kcal/mol
- CON(C)C(C)O[SiH2]C → C/N=C(/C)O[SiH2]C.CO: -22.8 ± 0.6, 60.7 ± 0.6
- COC(C)(C=O)CO → C/C(C=O)=C/O.CO: +3.1 ± 0.3, 70.9 ± 0.3
- COC(OCO)SCO → CO.COC(=O)SCO: -9.7 ± 0.6, 77.0 ± 0.6
- COC(C)(O)/N=C(/C)O → CC(=O)/N=C(/C)O.CO: +2.2 ± 0.6, 21.4 ± 0.6
- COCCC(=O)/C=C(\O)CCl → C=CC(=O)/C=C(\O)CCl.CO: +16.6 ± 0.8, 61.5 ± 0.8
- COC(C)(C)/C(C)=C(\O)F → C=C(C)/C(C)=C(\O)F.CO: +19.7 ± 0.7, 71.5 ± 0.7
- CNC(CNN)OC → C/N=C/CNN.CO: +14.9 ± 0.6, 51.3 ± 0.6
- O=C(/C=C(\O)CO)C[N+](=O)[O-] → CO.O=C=CC(=O)C[N+](=O)[O-]: +28.3 ± 0.8, 101.9 ± 0.8
- CO/C(O)=C/C(C)=O → CC(=O)C=C=O.CO: +15.5 ± 0.3, 44.1 ± 0.3
- CO/C(O)=C/C(=O)CCC#N → CO.N#CCCC(=O)C=C=O: +29.0 ± 0.8, 57.9 ± 0.8